Easiest reactions found, calculated (gas phase, electronic energies; reactants and products apart; closed-shell steps only; from a machine-learned potential, ±0.8 kcal/mol)

Reactions of CCS[C@@H](CO)[Si@@H](C)N
* C=C(SCC)[SiH](C)N.O, barrier 61.7 kcal/mol, ΔE 9.6 kcal/mol
* CCS/C=C/O.C[SiH2]N, barrier 80.8 kcal/mol, ΔE 30.1 kcal/mol
* C=O.CCSC[SiH](C)N, barrier 93.9 kcal/mol, ΔE 20.2 kcal/mol

Reactions of CC1=NC1=N.CCCC(C)=O
* C=C(CCC)OC1(N)N=C1C, barrier 33.7 kcal/mol, ΔE -8.0 kcal/mol
* CC/C=C(\C)OC1(N)N=C1C, barrier 35.7 kcal/mol, ΔE -7.9 kcal/mol
* C.CCCC(=O)/N=C1N=C/1C, barrier 68.1 kcal/mol, ΔE -7.2 kcal/mol
* CC(=O)CCCC1(C)N=C1N, barrier 83.0 kcal/mol, ΔE -29.4 kcal/mol